Calculated reactions and barriers (electronic energies, gas phase; reactants and products apart; closed-shell steps only; machine-learned potential)

C[CH:1](c1ccco1)[N:2]=O>>C/[C:1](c1ccco1)=[NH+:2]/[O-]
broken C1-H3; formed N2-H3
barrier 1.80 ± 0.03 eV, energy change -0.54 ± 0.03 eV

C[CH:1](N=[O:2])[c:3]1occ[cH:4]1>>C[C:1]1=N[O:2][C@@H:4]2C=CO[C@H:3]12
broken C1-H5; formed O2-C4, C3-H5
barrier 2.52 ± 0.03 eV, energy change -0.57 ± 0.03 eV

C[CH:1](N=[O:2])c1ccco1>>C/[C:1](=N\[OH:2])c1ccco1
broken C1-H3; formed O2-H3
barrier 2.68 ± 0.03 eV, energy change -0.86 ± 0.03 eV

C[CH:1](N=O)c1cc[cH:2]o1>>C/[C:1](N=O)=C1/C=C[CH2:2]O1
broken C1-H3; formed C2-H3
barrier 3.66 ± 0.03 eV, energy change 0.08 ± 0.03 eV

O=NC([CH3:1])[c:2]1cc[cH:3]o1>>O=N[C@H]1[CH2:1][C@:2]12C=C[CH2:3]O2
broken C1-H4; formed C1-C2, C3-H4
barrier 3.72 ± 0.03 eV, energy change 1.30 ± 0.03 eV


C[C@@H:1]1[P:2](#[N+][O-])[C@@:3]1(C)F>>C/[CH:1]=[C:3](\C)F.[O-][N+]#[P:2]
broken C1-P2, P2-C3
barrier 0.89 ± 0.09 eV, energy change -0.78 ± 0.09 eV

C[C@]1(F)[C@H:1](C)[P:2]1#[N+:3][O-]>>C[C@]1(F)[C@H:1](C)[N+:3]([O-])=[P:2]1
broken C1-P2; formed C1-N3
barrier 1.23 ± 0.09 eV, energy change -0.91 ± 0.09 eV

C[C@]1(F)[C@H:2]([CH3:1])[P:3]1#[N+][O-:4]>>CC(F)([CH:2]=[CH2:1])/[P:3]=N/[OH:4]
broken C1-H5, C2-P3; formed O4-H5
barrier 2.36 ± 0.09 eV, energy change -0.25 ± 0.09 eV


COC(=O)[CH:2]([CH2:1]F)[N:3]=O>>COC(=O)/[CH:2]=[CH:1]/F.O=[NH:3]
broken C1-H4, C2-N3; formed N3-H4
barrier 1.98 ± 0.03 eV, energy change 0.95 ± 0.03 eV

COC(=O)[CH:2](N=O)[CH2:1][F:3]>>COC(=O)[C:2](N=O)=[CH2:1].[FH:3]
broken C1-F3, C2-H4; formed F3-H4
barrier 2.45 ± 0.03 eV, energy change 0.47 ± 0.03 eV

COC(=O)[CH:1](CF)N=[O:2]>>COC(=O)/[C:1](CF)=N\[OH:2]
broken C1-H3; formed O2-H3
barrier 2.51 ± 0.03 eV, energy change -0.59 ± 0.03 eV

CO[C:3]([CH:1](CF)N=[O:2])=[O:4]>>CO[C:3]1([OH:4])[C:1](CF)=N[O:2]1
broken C1-H5; formed O2-C3, O4-H5
barrier 2.53 ± 0.03 eV, energy change 0.57 ± 0.03 eV

C[O:3][C:2](=O)[CH:1](CF)N=O>>C[OH:3].O=N[C:1](CF)=[C:2]=O
broken C1-H4, C2-O3; formed O3-H4
barrier 2.90 ± 0.03 eV, energy change 1.46 ± 0.03 eV

O=NC(CF)[C:1](=[O:2])[O:3][CH3:4]>>O=NC(CF)[C:1][OH:2].[O:3]=[CH2:4]
broken C1-O3, C4-H5; formed O2-H5
barrier 4.78 ± 0.03 eV, energy change 3.80 ± 0.03 eV


OC(Cl)B/[N:2]=C/[OH:1]>>OC(Cl)B[NH:2]C=[O:1]
broken O1-H3; formed N2-H3
barrier 1.50 ± 0.02 eV, energy change -0.77 ± 0.02 eV


C1N[C@@H]1[C@@H:2]([OH:1])[Cl:3].SCC[C:5]#C[OH:4]>>C1NC1[CH:2]=[O:1].SCC[CH:5]=C=[O:4].[ClH:3]
broken O1-H6, C2-Cl3, O4-H7; formed Cl3-H7, H6-C5
barrier 0.55 ± 0.04 eV, energy change -0.73 ± 0.04 eV

O[C:3]#[C:4]CCS.O[C@@H](Cl)[C@@H:1]1C[NH:2]1>>O[C@@H](Cl)[C@@H:1]1C[NH:2][C:4](CCS)=[C:3]1O
broken C1-N2; formed C1-C3, N2-C4
barrier 2.85 ± 0.09 eV, energy change -3.07 ± 0.04 eV


C[BH-:1]1[C:2](C)(COCS)[S+:3]1C>>C[B:1]([CH:2](C)COCS)[S:3]C
broken B1-H4, C2-S3; formed C2-H4
barrier 1.62 ± 0.03 eV, energy change -1.01 ± 0.03 eV

C[BH-]1[S+](C)C1(C)C[O:1][CH2:2][SH:3]>>C[BH-]1[S+](C)C1(C)C[OH:1].[CH2:2]=[S:3]
broken O1-C2, S3-H4; formed O1-H4
barrier 1.83 ± 0.03 eV, energy change 0.86 ± 0.03 eV

C[BH-]1[C:1](COCS)([CH3:2])[S+:3]1C>>C[BH-]([C:1](COCS)=[CH2:2])[SH+:3]C
broken C1-S3, C2-H4; formed S3-H4
barrier 2.37 ± 0.03 eV, energy change 0.84 ± 0.03 eV


C=C(C)/[C:1](C)=C(/OC)[S:2][CH2:3][CH3:4]>>C=C(C)[CH:1](C)C(OC)=[S:2].[CH2:3]=[CH2:4]
broken S2-C3, C4-H5; formed C1-H5
barrier 1.84 ± 0.03 eV, energy change 0.47 ± 0.03 eV

C=C(C)/[C:1](C)=C(\SCC)[O:2][CH3:3]>>C=C(C)[C:1](C)(C(SCC)=[O:2])[CH3:3]
broken O2-C3; formed C1-C3
barrier 2.39 ± 0.09 eV, energy change -1.32 ± 0.03 eV


C/C(=C(O)/N=[CH:1]/C)[CH:2](O)[SH:3]>>CC(/C(O)=N\[CH:1](C)[SH:3])=[CH:2]/O
broken C2-S3; formed C1-S3
barrier 1.44 ± 0.03 eV, energy change -0.23 ± 0.03 eV

C/C=N/C(O)=C(/C)[CH:1]([OH:2])[SH:3]>>C/C=N/C(O)=C(/C)[CH:1]=[O:2].[SH2:3]
broken C1-S3, O2-H4; formed S3-H4
barrier 1.54 ± 0.03 eV, energy change 0.29 ± 0.03 eV

C/[CH:1]=N/C(O)=[C:2](/C)C(O)[SH:3]>>C[C@H:1]1N=C(O)[C@@H:2](C)[C@H](O)[S:3]1
broken S3-H4; formed C1-S3, C2-H4
barrier 1.99 ± 0.03 eV, energy change -1.08 ± 0.03 eV

C/C(=C(O)/[N:2]=[CH:1]/C)C(S)[OH:3]>>CC1=C(O)[NH:2][C@@H:1](C)[O:3][C@@H]1S
broken O3-H4; formed C1-O3, N2-H4
barrier 2.08 ± 0.03 eV, energy change -0.53 ± 0.03 eV


C[CH:1](C#[C:3]C)[N:2]=O>>C[CH:1]=C=[C:3](C)[N:2]=O
broken C1-N2; formed N2-C3
barrier 1.25 ± 0.09 eV, energy change -0.17 ± 0.02 eV

C[C:1]#[C:2][CH:3](C)N=[O:4]>>C[c:1]1[cH:2][c:3](C)n[o:4]1
broken C3-H5; formed C1-O4, C2-H5
barrier 1.56 ± 0.03 eV, energy change -2.80 ± 0.02 eV

CC#C[CH:2]([CH3:1])[N:3]=O>>CC#C[CH:2]=[CH2:1].O=[NH:3]
broken C1-H4, C2-N3; formed N3-H4
barrier 2.07 ± 0.09 eV, energy change 1.14 ± 0.09 eV

CC([N:1]=[O:2])[C:3]#C[CH3:4]>>CC1[N:1]([OH:2])[C:3]1=C=[CH2:4]
broken C4-H5; formed N1-C3, O2-H5
barrier 2.29 ± 0.02 eV, energy change 0.84 ± 0.02 eV

CC#C[CH:1](C)N=[O:2]>>CC#C/[C:1](C)=N/[OH:2]
broken C1-H3; formed O2-H3
barrier 2.71 ± 0.02 eV, energy change -0.83 ± 0.02 eV


B(C[OH:1])C[c:2]1cccc[cH:3]1>>B1C[O:1][C@@H:3]2C=CC=C[C@H:2]2C1
broken O1-H4; formed O1-C3, C2-H4
barrier 3.33 ± 0.03 eV, energy change 1.02 ± 0.03 eV


COC[CH:1](N=[O:2])[S:3][CH3:4]>>COC/[CH:1]=N/[OH:2].[S:3]=[CH2:4]
broken C1-S3, C4-H5; formed O2-H5
barrier 1.55 ± 0.02 eV, energy change 0.56 ± 0.02 eV

CSC(CO[CH3:2])[N:1]=O>>CSC1CO[CH2:2][NH+:1]1[O-]
broken C2-H3; formed N1-C2, N1-H3
barrier 1.71 ± 0.02 eV, energy change 0.03 ± 0.02 eV

COCC(N=[O:1])S[CH3:2]>>COCC([N-][OH:1])[S+]=[CH2:2]
broken C2-H3; formed O1-H3
barrier 2.15 ± 0.09 eV, energy change 2.03 ± 0.09 eV

COC[CH:1](N=[O:2])SC>>COC/[C:1](=N\[OH:2])SC
broken C1-H3; formed O2-H3
barrier 2.71 ± 0.03 eV, energy change -0.69 ± 0.02 eV

COC[CH:1](N=[O:2])SC>>COC/[C:1](=N/[OH:2])SC
broken C1-H3; formed O2-H3
barrier 2.83 ± 0.02 eV, energy change -0.80 ± 0.02 eV

COC[CH:1]([N:2]=O)[S:3][CH3:4]>>COC[CH:1]([S:3][N:2]=O)[CH3:4]
broken C1-N2, S3-C4; formed C1-C4, N2-S3
barrier 3.30 ± 0.03 eV, energy change -0.31 ± 0.02 eV


C=C1CC2=C(N1)[S:1][CH2:2][CH2:3]2>>C=C1C/C(=[CH:3]/[CH3:2])C(=[S:1])N1
broken S1-C2, C3-H4; formed C2-H4
barrier 2.56 ± 0.03 eV, energy change -0.34 ± 0.03 eV

C=C1C[C:1]2=C(N1)[S:2][CH2:3][CH2:4]2>>C=C1C[CH:1]([CH:4]=[CH2:3])C(=[S:2])N1
broken S2-C3, C4-H5; formed C1-H5
barrier 2.56 ± 0.03 eV, energy change -0.16 ± 0.03 eV

C1CC2=C(S1)[NH:2]C(=[CH2:1])C2>>C1CC2=C(S1)[N:2]=C([CH3:1])C2
broken N2-H3; formed C1-H3
barrier 2.92 ± 0.03 eV, energy change -0.32 ± 0.03 eV